Substituent effects on [R]C1CSCS1, calculated (electronic energies, gas phase; closed-shell steps only; lowest routes found; from a machine-learned potential)

R = 4-methylphenyl: Cc1ccc(C2CSCS2)cc1 → C=C(SCS)c1ccc(C)cc1

barrier, kJ/mol
ClC1CSCS1 → C=C(Cl)SCS: 337 ± 2
O=C(O)C1CSCS1 → C=C(SCS)C(=O)O: 283 ± 2
FC(F)C1CSCS1 → C=C(SCS)C(F)F: 323 ± 2
C1SCC(C2CC2)S1 → C=C(SCS)C1CC1: 316 ± 2
CC1CSCS1 → C=C(C)SCS: 318 ± 2
OB(O)C1CSCS1 → C=C(SCS)B(O)O: 282 ± 2
SC1CSCS1 → C=C(S)SCS: 316 ± 2
OCCC1CSCS1 → C=C(CCO)SCS: 320 ± 2
NCC1CSCS1 → C=C(CN)SCS: 321 ± 2
NC(=O)C1CSCS1 → C=C(SCS)C(N)=O: 295 ± 2
NC1CSCS1 → C=C(N)SCS: 340 ± 2
O=C(O)CC1CSCS1 → C=C(CC(=O)O)SCS: 323 ± 3
FC(F)(F)C1CSCS1 → C=C(SCS)C(F)(F)F: 321 ± 3
CC(C)C1CSCS1 → C=C(SCS)C(C)C: 314 ± 2
ClCC1CSCS1 → C=C(CCl)SCS: 329 ± 2
c1cc(C2CSCS2)ccn1 → C=C(SCS)c1ccncc1: 315 ± 3
CP(C)C1CSCS1 → C=C(SCS)P(C)C: 295 ± 2
N#CC1CSCS1 → C=C(C#N)SCS: 296 ± 2
C#CC1CSCS1 → C#CC(=C)SCS: 308 ± 2
BrC1CSCS1 → C=C(Br)SCS: 334 ± 2
C1CC(C2CSCS2)C1 → C=C(SCS)C1CCC1: 317 ± 3
N#CCC1CSCS1 → C=C(CC#N)SCS: 334 ± 2
OC1CSCS1 → C=C(O)SCS: 347 ± 9
Cc1ccc(C2CSCS2)cc1 → C=C(SCS)c1ccc(C)cc1: 313 ± 4
O=CC1CSCS1 → C=C(C=O)SCS: 267 ± 2
Fc1ccc(C2CSCS2)cc1 → C=C(SCS)c1ccc(F)cc1: 314 ± 4
CSC1CSCS1 → C=C(SC)SCS: 333 ± 2
C=CC1CSCS1 → C=CC(=C)SCS: 308 ± 2
C=CCC1CSCS1 → C=CCC(=C)SCS: 327 ± 2
FCC1CSCS1 → C=C(CF)SCS: 324 ± 2
CN(C)C1CSCS1 → C=C(SCS)N(C)C: 319 ± 2
c1ccc(OC2CSCS2)cc1 → C=C(Oc1ccccc1)SCS: 354 ± 9
CC(=O)C1CSCS1 → C=C(SCS)C(C)=O: 273 ± 3
CC(C)(C)C1CSCS1 → C=C(SCS)C(C)(C)C: 310 ± 3
CC(=O)NC1CSCS1 → C=C(NC(C)=O)SCS: 342 ± 3
COC(=O)C1CSCS1 → C=C(SCS)C(=O)OC: 290 ± 3
C1CSCS1 → C=CSCS: 317 ± 1
c1coc(C2CSCS2)c1 → C=C(SCS)c1ccco1: 313 ± 3
C1SC[C@H]([C@@H]2CO2)S1 → C=C(SCS)C1CO1: 325 ± 2
CCC1CSCS1 → C=C(CC)SCS: 317 ± 2